Lowest calculated barriers found (gas phase, no zero-point energy; reactants and products apart; closed-shell steps only)

reactant: C#CC(=[NH2+])OC(C)=O
product: C#CC(=O)[NH2+]C(C)=O
reaction energy: 23.5 ± 0.6 kcal/mol
barrier: 30.0 ± 0.6 kcal/mol

reactant: C#CC(=[NH2+])OC(C)=O
product: C#CC(=[NH2+])OC(=C)O
reaction energy: 23.7 ± 0.6 kcal/mol
barrier: 85.2 ± 0.6 kcal/mol

reactant: C#CC(=[NH2+])OC(C)=O
product: C=C1OC=CC(=[NH2+])O1
reaction energy: -12.6 ± 0.6 kcal/mol
barrier: 96.3 ± 0.6 kcal/mol

reactant: CB(C)CCS.NC[SiH2]O
product: CCB(C)C.NC[SiH](O)S
reaction energy: -30.4 ± 0.7 kcal/mol
barrier: 76.4 ± 2.1 kcal/mol

reactant: COC(C=S)C(C)=S
product: C=C1S[C@@H](S)[C@@H]1OC
reaction energy: -0.4 ± 0.6 kcal/mol
barrier: 41.5 ± 0.6 kcal/mol

reactant: COC(C=S)C(C)=S
product: C=O.CC(=S)/C=C/S
reaction energy: 3.4 ± 0.6 kcal/mol
barrier: 41.6 ± 0.6 kcal/mol

reactant: COC(C=S)C(C)=S
product: COC1(C(C)=S)CS1
reaction energy: -3.9 ± 0.6 kcal/mol
barrier: 43.8 ± 0.6 kcal/mol

reactant: COC(C=S)C(C)=S
product: COC1=CSC1(C)S
reaction energy: -2.2 ± 0.6 kcal/mol
barrier: 46.3 ± 0.6 kcal/mol

reactant: COC(C=S)C(C)=S
product: C=C=S.CO/C=C/S
reaction energy: 27.3 ± 0.6 kcal/mol
barrier: 47.9 ± 0.6 kcal/mol

reactant: COC(C=S)C(C)=S
product: C=C1SSCC1OC
reaction energy: -16.2 ± 0.6 kcal/mol
barrier: 54.7 ± 0.6 kcal/mol

reactant: C/C(COC(C)(S)C=N)=N/O
product: C/C(CO)=N/O.CC(=S)C=N
reaction energy: 10.3 ± 0.8 kcal/mol
barrier: 38.6 ± 0.8 kcal/mol

reactant: C/C(COC(C)(S)C=N)=N/O
product: C[C@@H](CO[C@](C)(S)C=N)N=O
reaction energy: 17.9 ± 0.8 kcal/mol
barrier: 82.5 ± 0.8 kcal/mol

reactant: C=C1PCC1=S.CC(C=N)C=O
product: C[C@@H](C=O)[C@H]1NCC2=C(CP2)S1
reaction energy: -32.5 ± 0.8 kcal/mol
barrier: 7.3 ± 0.9 kcal/mol

reactant: C=C1PCC1=S.CC(C=N)C=O
product: C[C@@H](C=N)[C@H]1CC2=C(CP2)SO1
reaction energy: -16.2 ± 0.8 kcal/mol
barrier: 23.7 ± 0.8 kcal/mol

reactant: C=C1PCC1=S.CC(C=N)C=O
product: CC1=C(SC(=O)C(C)C=N)CP1
reaction energy: -32.4 ± 0.8 kcal/mol
barrier: 26.8 ± 0.8 kcal/mol

reactant: C=C1PCC1=S.CC(C=N)C=O
product: C/C(C=O)=C/NC1(C)PCC1=S
reaction energy: -30.9 ± 0.9 kcal/mol
barrier: 28.9 ± 0.9 kcal/mol

reactant: C=C1PCC1=S.CC(C=N)C=O
product: CC1=C(SC(=N)C(C)C=O)CP1
reaction energy: -29.3 ± 0.8 kcal/mol
barrier: 35.4 ± 0.8 kcal/mol

reactant: C=C1PCC1=S.CC(C=N)C=O
product: CC1=C(SCC(C=N)C=O)CP1
reaction energy: -21.2 ± 0.8 kcal/mol
barrier: 48.1 ± 2.2 kcal/mol

reactant: CCC1=C(S)[SiH]1C
product: CCC(=C=S)[SiH2]C
reaction energy: -12.1 ± 0.5 kcal/mol
barrier: 47.6 ± 0.5 kcal/mol

reactant: CCC1=C(S)[SiH]1C
product: C/C=C1\C(=S)[SiH]1C.[H][H]
reaction energy: 43.6 ± 0.5 kcal/mol
barrier: 58.6 ± 0.5 kcal/mol

reactant: CCC1=C(S)[SiH]1C
product: CCC#C[SiH](C)S
reaction energy: -29.2 ± 0.5 kcal/mol
barrier: 66.7 ± 0.6 kcal/mol

reactant: CCC1=C(S)[SiH]1C
product: C.C=C1C(=S)[SiH]1C
reaction energy: 32.4 ± 0.5 kcal/mol
barrier: 72.8 ± 0.5 kcal/mol